Isomers, calculated energies in eV (gas phase, electronic energies; best shapes found; from a machine-learned potential)

CC[C@]1(S)S[C@@H]1/C=C/OC  0.00
C/C=C(\S)[C@H]1S[C@@H]1COC  0.11 ± 0.03
CCC(=S)C(S)/C=C/OC  0.17 ± 0.03
C/C=C(\S)C(S)/C=C/OC  0.19 ± 0.03
C=C[C@]1(S)[C@H](S)[C@H]1COC  0.73 ± 0.03

COC(C)(Cl)/C(=C\N)PC  0.00
COC(N)/C(PC)=C(/C)Cl  0.19 ± 0.03
COC(C)(Cl)/C(CN)=P/C  0.36 ± 0.03

CC(=O)C(O)S  0.00
CC(O)(O)C=S  0.29 ± 0.02
C[C@]1(O)O[C@@H]1S  0.88 ± 0.02

CC(=N)/C=C1\CCCC1Cl  0.00
C/C(N)=C\C1=CCCC1Cl  0.00
C=C(N)/C=C1\CCCC1Cl  0.16 ± 0.03
C=CC(Cl)C(=C)CC(=C)N  1.03 ± 0.03
C/C(N)=C/[C@]12CC[C@H]1[C@@H]2Cl  1.44 ± 0.03

CC1CB(N)CCO1  0.00
CC1OCC[BH-]2[NH2+]C21  1.71 ± 0.02
C=COCC[BH-]1C[NH2+]1  2.61 ± 0.02
CCO[C@H](C)[C@H]1BN1  2.67 ± 0.03
CC1[OH+]CC[BH-]1C=N  3.78 ± 0.02

C/N=C1\C=CC(/C=C\N)=C1C  0.00
C=C/C(=C\C=N)C(C)=C=NC  1.21 ± 0.03
C=C=C(/C=C\N)C(C)=C=NC  1.76 ± 0.03

C[C@H]1N=C(Cl)[C@@H](Cl)CO1  0.00
CC1NC(Cl)=C(Cl)CO1  0.18 ± 0.03
C/C=N/C(Cl)=C(/Cl)CO  0.60 ± 0.03
C/C=N\C(Cl)=C(\Cl)CO  0.85 ± 0.03

N=C=C1CP(Cl)C1=O  0.00
C=C(C#N)/P=C(\O)Cl  0.37 ± 0.02
N=C=C1CP1C(=O)Cl  1.00 ± 0.02
C=C1C(=N)P1C(=O)Cl  1.25 ± 0.02

CC(CO)C(=O)O  0.00
CC(O)(C=O)CO  0.92 ± 0.01
C/C(=C/O)C(O)O  0.99 ± 0.01
C=C(CO)C(O)O  1.28 ± 0.01
C[C@]1(CO)O[C@H]1O  1.55 ± 0.01

COP(=O)(C/C=C\CN)OC  0.00
COP(=O)(OC)[C@H]1C[C@@H]1CN  0.14 ± 0.03
COP1(O)(OC)CC=CC1N  1.45 ± 0.03
COP(O)(=C/C=C\CN)OC  1.63 ± 0.03